Loss of hydrogen fluoride: 15 computed examples (electronic energies, gas phase; closed-shell steps only; ±0.6 kcal/mol)

barrier in kcal/mol
COCCC([O-])(F)F | COC/C=C(/[O-])F.F | 14.1
BNC(N)(F)OC(C)=N | B/N=C(/N)OC(C)=N.F | 35.8
C=NC(C)(F)N=C(C)C | C=NC(=C)N=C(C)C.F | 37.7
F[B-](F)(F)/[NH+]=C\Br | F.FB(F)/N=C\Br | 38.4
COCC(C)=C=C(C)C(O)F | COCC(C)=C=C(C)C=O.F | 40.1
CN[C@]1(F)O[C@H]1C | C/N=C1/OC1C.F | 48.1
C=C(S)CPC(=O)F | C=C(S)CP=C=O.F | 50.0
CC(=C=C=C(N)F)CC1CN1 | CC(=C=C=C=N)CC1CN1.F | 51.6
CC#CC(C)(F)PC | CC#C/C(C)=P/C.F | 52.8
F[C@H]1P[C@@H]2C[C@H]1C2 | C1=P[C@@H]2C[C@H]1C2.F | 57.0
C[C@H](O)C[C@H](F)[C@H](F)CO | C[C@H](O)/C=C/[C@H](F)CO.F | 65.8
C=C=C(CC)[C@]1(F)C[C@H]1C | C=C=C(CC)C1=CC1C.F | 71.5
C/C=C(\F)C(C)CS | CC=C=C(C)CS.F | 72.9
CN1CC=C=C(F)C1 | CN1C=C=C=CC1.F | 81.4
C=C/C(F)=N/C#N | C=C=C=NC#N.F | 82.2